Lowest calculated barriers found (gas phase, electronic energies; products apart; closed-shell steps only; from a machine-learned potential)

reaction, reaction energy, barrier (kcal/mol)
CP(C)/C=C/[C@H]1C[C@H]1OC(F)(F)F>>C=C/C=C\C(OC(F)(F)F)P(C)C  -7.1 ± 0.9  51.1 ± 0.9
CP(C)/C=C/[C@H]1C[C@H]1OC(F)(F)F>>C=C(C/C=C/P(C)C)OC(F)(F)F  -7.6 ± 0.9  68.0 ± 2.2
CP(C)/C=C/[C@H]1C[C@H]1OC(F)(F)F>>C=C(/C=C/P(C)C)COC(F)(F)F  -10.2 ± 0.9  73.7 ± 0.9
CC(=O)O[C@H]1C[C@H]1/C=C\C(F)F>>CC(=O)OC(C)C=C=CC(F)F  -0.7 ± 0.8  59.2 ± 0.9
CC(=O)O[C@H]1C[C@H]1/C=C\C(F)F>>CC(=O)OC1C/C1=C\C=C\F.F  +26.2 ± 0.8  66.8 ± 0.8
CC(=O)O[C@H]1C[C@H]1/C=C\C(F)F>>C=C(O)O[C@H]1C[C@H]1/C=C\C(F)F  +25.0 ± 0.8  75.8 ± 0.8
Nc1ccc(/C=C/[C@H]2C[C@@H]2F)cc1>>C/C(F)=C\C=C\c1ccc(N)cc1  -16.9 ± 0.9  59.9 ± 0.9